Calculated reactions (gas phase, electronic energies; ±0.5 kcal/mol)

reaction, barrier (kcal/mol)
CO[C@]1(S)O[C@@H]1C -> COC(=S)C(C)O | 29.4
CO[C@]1(S)O[C@@H]1C -> CC1OC1=S.CO | 39.4
CO[C@]1(S)O[C@@H]1C -> COC(=O)C(C)S | 39.6
CO[C@]1(S)O[C@@H]1C -> COC(C)C(=O)S | 55.4
CO[C@]1(S)O[C@@H]1C -> C=CC(O)(S)OC | 57.6
CO[C@]1(S)O[C@@H]1C -> CCOC(=S)OC | 62.1